[1,3] shift of a group: 17 computed examples (electronic energies, gas phase; closed-shell steps only)

(barrier; kcal/mol)
FC12C[SiH2]N1C=CC2=S>>F[C@]12C[SiH2][C@H](C=N1)C2=S  42.5 ± 0.6
CC=C=C(F)C(F)F>>CC(F)C#CC(F)F  65.6 ± 0.6
FC1C=NC1>>FN1C=CC1  87.8 ± 0.3
C=C(S)C=C=O>>C=C=CC(=O)S  38.7 ± 0.4
C=C(C(C)Br)C(C)(C)N>>C/C=C(\CBr)C(C)(C)N  43.5 ± 2.1
CSC#C/C=N\CO>>CC(=C=S)/C=N\CO  64.4 ± 2.1
C[BH-](C)/[O+]=C/CC(F)F>>CBOC(C)CC(F)F  25.1 ± 0.6
C/C(Br)=C1/ONC1N=O>>CC(Br)(N=O)C1=CNO1  26.2 ± 2.1
O=C1CCCC([SiH3])C1=O>>O=C1CCCC=C1O[SiH3]  49.4 ± 0.7
C=C=NC(=O)C(=O)F>>N#CCC(=O)C(=O)F  45.7 ± 0.6
COC(=C=S)C(C)F>>CO/C(=C\F)C(C)=S  73.5 ± 0.6
NC#CC(O)C(O)O>>NC(O)=C=CC(O)O  63.2 ± 0.6
C=C(OCC)N1CC1>>CCOC1=NCCC1  54.2 ± 0.6
CC#COC(C)(C)CCN>>CC(=C=O)C(C)(C)CCN  61.5 ± 2.1
COC(N)=C=CCCl>>C=C/C(Cl)=C(\N)OC  53.0 ± 0.6
COC(=O)C(Cl)OC=N>>COC(=O)C(Cl)NC=O  56.8 ± 0.6
NC(=S)C(=O)F>>NC(=C=O)SF  80.2 ± 0.5